Loss of methanethiol, calculated barrier and reaction energy (gas phase, no zero-point energy; products apart; closed-shell steps only; machine-learned potential)

(barrier, reaction energy; kcal/mol)
CSC(C)(C)P(C)CP | C=C(C)P(C)CP.CS | 68 ± 2 | 23 ± 1
CSC(C#CC=O)CO | CS.O=C=C=C=CCO | 66 ± 1 | 26 ± 1
C=NSC(C)(NO)SC | C=NS/C(C)=N\O.CS | 48 ± 1 | 6 ± 1
CSC1CNC=C1CO | CS.OCC1=CCN=C1 | 49 ± 1 | 14 ± 1
CS[C@@H](S)[C@@H](C)CO | CC(C=S)CO.CS | 36 ± 1 | 21 ± 1
N/C=C(/Cl)C(N)CS | CS.N=C/C(Cl)=C/N | 53 ± 1 | 12 ± 1
CCC(C)=C=C(SC)C(C)O | C=C(C#CC(C)O)CC.CS | 61 ± 1 | 27 ± 1
C[C@@](O)(CS)[C@H](N)Br | CC(=O)C(N)Br.CS | 88 ± 1 | 14 ± 1
CS/C(O)=C(/C)C(C)F | CC(=C=O)C(C)F.CS | 46 ± 1 | 17 ± 1
COC1(SC)CC1 | COC1=CC1.CS | 81 ± 1 | 50 ± 1